Computed activation energies (electronic energies, gas phase; relative to separate molecules; closed-shell steps only)

Reactant: C=C(CC[O-])c1ccc(C(F)(F)F)cc1
Product: C=C(CCO)c1[c-]cc(C(F)(F)F)cc1
Barrier: 8.6 ± 1.1 kcal/mol

Reactant: C=C(CC[O-])c1ccc(C(F)(F)F)cc1
Product: C=C1CCOC2C=C(C(F)(F)F)[CH-]C=C12
Barrier: 10.0 ± 1.1 kcal/mol

Reactant: C=C(CC[O-])c1ccc(C(F)(F)F)cc1
Product: FC(F)(F)c1ccc([C-]2CCOC2)cc1
Barrier: 15.6 ± 1.1 kcal/mol

Reactant: C=C(CC[O-])c1ccc(C(F)(F)F)cc1
Product: [CH-]=C(CCO)c1ccc(C(F)(F)F)cc1
Barrier: 44.3 ± 1.1 kcal/mol

Reactant: C=C(CC[O-])c1ccc(C(F)(F)F)cc1
Product: C=C(C[CH-]O)c1ccc(C(F)(F)F)cc1
Barrier: 57.7 ± 1.1 kcal/mol

Reactant: CNC(Br)C=C=CN
Product: C/[NH+]=C/C=C=CN.[Br-]
Barrier: 13.9 ± 0.6 kcal/mol

Reactant: CNC(Br)C=C=CN
Product: Br.CN/C=C/C#CN
Barrier: 24.6 ± 0.6 kcal/mol

Reactant: CNC(Br)C=C=CN
Product: C#CCN.C/N=C\Br
Barrier: 61.6 ± 0.6 kcal/mol

Reactant: CC(C)(C)CCC(Cl)C#N
Product: CC(C)(C)C/C=C/C#N.Cl
Barrier: 61.7 ± 0.7 kcal/mol

Reactant: CC(C)(C)CCC(Cl)C#N
Product: C=CC(C)(C)C.N=C=CCl
Barrier: 71.7 ± 0.8 kcal/mol

Reactant: CC(C)(C)CCC(Cl)C#N
Product: CC(C)(C)[C@H]1C[C@H](Cl)[C]N1
Barrier: 88.2 ± 0.7 kcal/mol

Reactant: C#CC(F)(N=C)OCS
Product: C#C/C(F)=N/CS.C=O
Barrier: 39.5 ± 0.7 kcal/mol

Reactant: C#CC(F)(N=C)OCS
Product: C#N.C=C=C(F)OCS
Barrier: 44.1 ± 0.6 kcal/mol

Reactant: C#CC(F)(N=C)OCS
Product: C#CC(O)(F)N=C.C=S
Barrier: 45.8 ± 0.6 kcal/mol

Reactant: C#CC(F)(N=C)OCS
Product: C=C=C(F)N=C.O=CS
Barrier: 49.7 ± 0.6 kcal/mol

Reactant: C#CC(F)(N=C)OCS
Product: C=NC1(F)C=CSCO1
Barrier: 55.9 ± 2.1 kcal/mol

Reactant: C#CC(F)(N=C)OCS
Product: C=NC1(F)OCSC1=C
Barrier: 56.2 ± 0.6 kcal/mol

Reactant: C#CC(F)(N=C)OCS
Product: C=NC(=C=CF)OCS
Barrier: 57.3 ± 0.7 kcal/mol

Reactant: C=C(S)CBr.COC(C)(C)O
Product: COC(C)(C)OC(C)(S)CBr
Barrier: 51.5 ± 0.8 kcal/mol

Reactant: C=C(S)CBr.COC(C)(C)O
Product: COC(C)(C)OCC(S)CBr
Barrier: 57.3 ± 0.8 kcal/mol

Reactant: C=C(S)CBr.COC(C)(C)O
Product: CC(S)(CBr)COC(C)(C)O
Barrier: 78.7 ± 0.8 kcal/mol

Reactant: C=C(S)CBr.COC(C)(C)O
Product: C/C=C(\S)CBr.CC(C)(O)O
Barrier: 99.2 ± 0.8 kcal/mol

Reactant: C=C(N)CCN.COCCNS
Product: COC[C@H](NS)[C@@](C)(N)CCN
Barrier: 74.7 ± 0.8 kcal/mol